[4+2] cycloaddition, calculated (gas phase, electronic energies; relative to separate molecules; from a machine-learned potential)

(reaction energy, barrier; kJ/mol)
- C1=CCC=C1.N#Cc1ccc(C2=CC2)cc1 → N#Cc1ccc([C@]23C[C@H]2[C@H]2C=C[C@@H]3C2)cc1: -180 ± 5, 32 ± 5
- C1=CCC=C1.NCC1=CC1 → NC[C@]12C[C@H]1[C@H]1C=C[C@@H]2C1: -191 ± 3, 42 ± 3
- C=CC(=C)C.O=C(O)C1=CC1 → CC1=CC[C@H]2C[C@@]2(C(=O)O)C1: -316 ± 2, 44 ± 2
- C1=C(Cc2ccccc2)C1.C1=CCC=C1 → C1=C[C@@H]2C[C@H]1[C@H]1C[C@@]21Cc1ccccc1: -203 ± 3, 56 ± 3
- C=CC(=C)C.NCC1=CC1 → CC1=CC[C@]2(CN)C[C@@H]2C1: -291 ± 3, 59 ± 3
- C=CC=C.CN(C)C1=CC1 → CN(C)[C@]12CC=CC[C@H]1C2: -272 ± 3, 64 ± 3
- C=CC(=C)OC.FC(F)(F)OC1=CC1 → COC1=CC[C@]2(OC(F)(F)F)C[C@@H]2C1: -315 ± 4, 65 ± 4
- C=C(C)C1=CC1.C=CC=C → C=C(C)[C@]12CC=CC[C@H]1C2: -271 ± 2, 69 ± 2
- C=C/C=C\OC.SC1=CC1 → CO[C@H]1C=CC[C@H]2C[C@]21S: -278 ± 3, 71 ± 3
- C=C/C=C\OC.CC(=O)CC1=CC1 → CO[C@H]1C=CC[C@H]2C[C@]21CC(C)=O: -286 ± 2, 75 ± 2
- C1=C(C2CO2)C1.c1ccncc1 → C1=C[C@H]2N=C[C@@H]1[C@]1([C@H]3CO3)C[C@H]21: -117 ± 4, 75 ± 4
- COC1=CC1.c1c[nH]cn1 → CO[C@]12C[C@H]1[C@@H]1N=C[C@H]2N1: -106 ± 3, 85 ± 3
- C=CC(=C)OC.C=CC1=CC1 → C=C(OC)[C@H]1CC=C2C[C@H]2C1: -180 ± 2, 88 ± 2
- Fc1ccc(C2=CC2)cc1.c1c[nH]cn1 → Fc1ccc([C@]23C[C@H]2[C@@H]2C=N[C@H]3N2)cc1: -97 ± 4, 91 ± 4
- FCC1=CC1.Nc1ccccc1 → NC1=C[C@H]2C=C[C@@H]1[C@@H]1C[C@]21CF: -96 ± 4, 97 ± 4
- C=C(C)C1=CC1.C=CC=C → C=C[C@H]1CCC(C)=C2C[C@@H]21: -174 ± 2, 100 ± 2
- BrC1=CC1.c1ccncc1 → Br[C@]12C[C@H]1N1C=CC2C=C1: -33 ± 3, 131 ± 3
- C1=C(c2ccco2)C1.O=CO → O[C@H]1O[C@H]2C=COC2=C2C[C@H]21: 27 ± 2, 142 ± 2
- C=C(O)B(C)O.NC(N)=CC=O → CB(O)C1(O)COC=CC1(N)N: -8 ± 4, 147 ± 4
- N#CCC1=CC1.c1cc[nH]c1 → C1=C[C@H]2N[C@@H]1N=C2CC1=CC1: 91 ± 3, 158 ± 3
- C=CC(=C)C.O=C(O)CC1=CC1 → CC1=CCC(O)(CC2=CC2)OC1: -40 ± 2, 168 ± 2